Loss of hydrogen cyanide, calculated (electronic energies, gas phase; products apart; closed-shell steps only; machine-learned potential, ±0.6 kcal/mol)

reaction energy in kcal/mol
C/C(=N\CN)C(C)C=N → C#N.CC/C(C)=N/CN: 10
C=NPC#CC1CS1 → C#N.P=C=CC1CS1: 8
CCC[SiH2]C#N → C#N.C1C[SiH2]C1: 38
C=N[Si]1(CC)CO1 → C#N.CC[SiH]1CO1: 25
C=C=C(Br)NN=C → C#N.C=CC(=N)Br: -40
COC1CN1C=N → C#N.COC1CN1: 12
C=NC(C#CF)CS → C#N.FC=C=CCS: -12
C/C=C(\SC=N)C(O)F → C#N.CCC(=S)C(O)F: 12
CCC[SiH2]C#N → C#N.CC1C[SiH2]1: 52
CN(CN)/C(C#N)=C/OC=N → C#N.CN(CN)C(C#N)C=O: 8
COPSC(CSC)OC#N → C#N.COPSC(C=O)SC: 4
C=NOC(=C=O)OCO[SiH3] → C#N.O=CC(=O)OCO[SiH3]: -65